Computed reactions and their energies (gas phase, no zero-point energy; reactants and products apart; closed-shell steps only; ±0.03 eV)

Start: CC#CCCC(O)(CF)CS

| product | reaction energy (eV) |
|---|---|
| CC#CC/C=C(\CF)CS.O | 0.70 |
| CC#CCC/C(=C/F)CS.O | 0.59 |
| CC1=CCCC(CF)(CS)O1 | -1.28 |
| C=S.CC#CCCC(O)CF | 1.22 |
| CC#CCCC(=O)CF.CS | 0.57 |
| CC#CCCC(=O)CS.CF | 0.58 |

Start: CC#Cc1n[nH]c(=O)o1

| product | reaction energy (eV) |
|---|---|
| CC#Cc1nnc(O)o1 | 0.61 |
| CC#Cc1[nH+]nc([O-])o1 | 0.71 |
| O=c1[nH]nc(C2=CC2)o1 | 0.87 |

Start: CN/N=C(/F)Cl

| product | reaction energy (eV) |
|---|---|
| C/N=N/[C]F.Cl | 2.31 |

Start: O=[N+]([O-])C(O)COP(=O)(O)O

| product | reaction energy (eV) |
|---|---|
| O=CCOP(=O)(O)O.O=NO | 0.41 |
| O=NO.O=P1(O)OCC(O)O1 | 0.44 |
| O=NOC(O)COP(=O)(O)O | -0.06 |
| O=C[N+]([O-])(O)COP(=O)(O)O | 0.80 |

Start: O=P(O)(O)OC(Br)CO

| product | reaction energy (eV) |
|---|---|
| OP1(O)(O)OCC(Br)O1 | 0.21 |
| O=P([O-])(O)[OH+]C(Br)CO | 1.32 |
| O/C=C/Br.O=P(O)(O)O | 0.70 |
| O.O=P1(O)OCC(Br)O1 | 0.53 |

Start: CSC1=NC1.CSNC1C=C1

| product | reaction energy (eV) |
|---|---|
| CSN[C@@H]1C[C@H]1N1C=C1SC | -0.36 |
| CSNC1=C[C@@H]1N1C[C@@H]1SC | -1.15 |

Start: N#CC(O)COP(=O)(O)O

| product | reaction energy (eV) |
|---|---|
| N#CC1COP(O)(O)(O)O1 | 0.41 |
| N#CC(O)C[OH+]P(=O)([O-])O | 1.46 |
| N#CC(O)COP(=O)([O-])[OH2+] | 1.59 |
| O=C1N=P(O)(O)OCC1O | 0.57 |
| C=C(O)C#N.O=P(O)(O)O | 0.56 |
| N#C/C=C/OP(=O)(O)O.O | 0.53 |
| O=CCOP(=O)(O)O.[C-]#[NH+] | 1.43 |

Start: BrC1=CC2COP1N2

| product | reaction energy (eV) |
|---|---|
| Brc1cc[nH]p1.C=O | 0.62 |
| O=CC1CC(Br)=PN1 | 0.48 |
| Br/C=C/C1COP=N1 | 0.22 |
| Br[C@@]12C[C@H]3COP1N32 | 0.91 |